[R]CC(O)(F)C#N (loss of ethanol): calculated barriers against R (gas phase, electronic energies; products apart; closed-shell steps only; lowest routes found)

R = hydroxymethyl: N#CC(O)(F)CCO → CCO.N#CC(=O)F

barrier, reaction energy (kcal/mol)
R = hydroxymethyl, 93.7 ± 0.6, +14.3 ± 0.6
R = benzyl, 92.1 ± 0.9, +14.8 ± 0.9
R = 4-aminophenyl, 89.0 ± 0.9, +15.6 ± 0.9
R = H, 92.7 ± 0.4, +12.3 ± 0.4
R = 2-hydroxyethyl, 91.3 ± 0.6, +15.0 ± 0.6
R = bromo, 92.0 ± 0.5, +10.2 ± 0.5
R = phenyl, 90.1 ± 0.8, +14.3 ± 0.8